Computed reactions and their energies (gas phase, electronic energies; reactants and products apart; from a machine-learned potential, ±0.03 eV)

C[C:1]12NNC(Cl)=C1C[C:2]2=C=O → C[c:1]1[nH][nH+]c(Cl)c1C[C:2]#C[O-] (ring opening): broken C1–C2; energy change 0.35 eV

CC12N[NH:1]C(Cl)=[C:2]1C[C:3]2=C=[O:4] → C[C@]12N[N:1]=C(Cl)[C@@:2]13C[C@:3]23[C][OH:4] (rearrangement): broken N1–H5; formed C2–C3, O4–H5; energy change 1.55 eV

CC12N[NH:1][C:2]([Cl:3])=[C:4]1C[C:5]2=[C:6]=O → C[C@]12N[N:1]=[CH:2][C@@:4]13C[C@:5]23[C:6](=O)[Cl:3] (rearrangement): broken N1–H7, C2–Cl3; formed C2–H7, Cl3–C6, C4–C5; energy change -1.13 eV

CC12N[NH:1][C:2]([Cl:3])=C1CC2=C=O → CC12N[N:1]=[C:2]=C1CC2=C=O.[ClH:3] (loss of hydrogen chloride): broken N1–H4, C2–Cl3; formed Cl3–H4; energy change 2.34 eV

O=C=C1CC2=C(Cl)[NH:3]N[C:2]12[CH3:1] → O=C=C1CC2=[C:2]1N[N:3]=C2Cl.[CH4:1] (loss of methane): broken C1–C2, N3–H4; formed C1–H4; energy change -0.21 eV

CC(C(F)=[CH2:1])=[O:2].O=[C:3]=[C:4]1CNC1 → CC1=C(F)[CH2:1][C:4]2(CNC2)[C:3](=O)[O:2]1 ([4+2] cycloaddition): formed C1–C4, O2–C3; energy change -2.05 eV

C=C(F)[C:1](C)=[O:2].O=[C:3]=C1CN[CH2:4]1 → C=C(F)[CH:1](C)[O:2][C:3](=O)C1=[CH:4]NC1 (addition): broken C4–H5; formed C1–H5, O2–C3; energy change -1.39 eV

CC(=O)[C:2](F)=[CH2:1].O=[C:3]=C1CN[CH2:4]1 → CC(=O)[C:2](F)([CH3:1])[C:3](=O)C1=[CH:4]NC1 (addition): broken C4–H5; formed C1–H5, C2–C3; energy change -1.63 eV

C[C:2]([SiH3])(C#[CH:1])[N:3]=[CH2:4] → C[C:2]([SiH3])=C=[CH2:1].[N:3]#[CH:4] (loss of hydrogen cyanide): broken C2–N3, C4–H5; formed C1–H5; energy change -0.16 eV

C=N[C:2](C)(C#[CH:1])[SiH3:3] → C=N[C:2](C)=C=[CH:1][SiH3:3] ([1,3] shift of a group): broken C2–Si3; formed C1–Si3; energy change -0.31 eV

C[C:3](N=[CH2:5])([C:2]#[CH:1])[SiH3:4] → C[C:3]1=[C:2]([SiH3:4])[CH2:1][CH:5]=N1 (rearrangement): broken C3–Si4, C5–H6; formed C1–C5, C1–H6, C2–Si4; energy change -1.96 eV

C#CC(C)([SiH3:1])[N:2]=[CH2:3] → C#CC1(C)[SiH2:1][N:2]1[CH3:3] (rearrangement): broken Si1–H4; formed Si1–N2, C3–H4; energy change 0.10 eV

C=NC(C)([C:2]#[CH:1])[SiH3:3] → C=NC1(C)[C:2](=[CH2:1])[SiH2:3]1 (rearrangement): broken Si3–H4; formed C1–H4, C2–Si3; energy change 0.17 eV